Addition: 25 computed examples (electronic energies, gas phase; relative to separate molecules; closed-shell steps only; from a machine-learned potential)

barrier in kcal/mol
BC=C.O=C1CC=C1F>>C=CBOC1CC=C1F  5.1 ± 0.6
CBC/C=C/N.N=CC(=O)C=O>>CBC[C@H](C=N)[C@@](O)(C=N)C=O  9.5 ± 0.8
BC=C.O=C1CC=C1F>>BCCC1(F)C=CC1=O  29.3 ± 0.6
C=C=C(P)Cl.COC(Cl)C#N>>C=C(/N=C/C(Cl)OC)C(=P)Cl  29.8 ± 0.8
C=C1OC(F)O1.C[C@H]1C[C@@H]1N=S>>C[C@H]1C/C1=N/SC[C@@H]1O[C@H](F)O1  31.1 ± 2.2
C=C(N)[SiH3].O=C(S)C(O)F>>N[C@H]([SiH3])COC(=S)[C@H](O)F  32.1 ± 0.7
CC#CC(=N)Cl.CN(P)/N=C/Cl>>C/C(=C\C(=N)Cl)PN(C)/N=C/Cl  36.0 ± 0.8
C=COPO.NNC(=O)S>>NNC(=S)OCCOPO  36.8 ± 0.7
C=C(C)C(N)F.CC(C)N=N>>CC(C)=NNC(C)(C)C(N)F  37.3 ± 0.8
C/N=C1/CN2NN12.FC1C=CNO1>>C=N[C@]1([C@H]2CNO[C@@H]2F)CN2NN21  38.8 ± 0.9
C=C(C)C(N)F.CC(C)N=N>>CC(C)=NNC[C@H](C)[C@@H](N)F  39.0 ± 0.8
C/N=C(/O)ON.CC1=CCC1S>>C=N[C@](O)(ON)[C@]1(C)CC[C@H]1S  39.1 ± 0.8
C#CC(N)(N)S.PC(S)/C=C\Br>>C=C(C(Br)/C=C(/P)S)C(N)(N)S  40.5 ± 0.8
N#CC#CCN.OC1=C(Cl)CC1>>N=C(C#CCN)C1(O)CC=C1Cl  43.4 ± 0.8
CN1C=C1OP.N#CC(=O)SO>>CN1C=C1OPC(=N)C(=O)SO  45.1 ± 0.9
C=C(N)C(=O)S.CC(O)(Br)C=N>>C[C@](O)(Br)/C=N/[C@](C)(N)C(=O)S  45.4 ± 0.8
ClC1[CH-][N+]#CO1.O=C1CC=CS1>>O=C1CC[C@H](N2[C]O[C@H](Cl)[C]2)S1  46.4 ± 0.9
N#CC([SiH3])Br.OC(O)S>>N=C(SC(O)O)C([SiH3])Br  46.8 ± 0.6
C=COPO.NNC(=O)S>>C=COP(O)OC(S)NN  47.9 ± 0.7
C=NC1=CC1C.OC1OCNP1>>C/N=C1\[C@H]([C@H]2NP[C@@H](O)O2)[C@H]1C  52.2 ± 2.2
C=N/C(C)=C/O.COC(=O)CBr>>COC(=O)C(Br)C/N=C(/C)CO  53.4 ± 0.8
C/C(N)=C\Cl.NCOCBr>>CC(N)(CCl)NCOCBr  58.4 ± 0.7
C#CC(C)[SiH3].O=C1CC=C1Cl>>C#C[C@H](C)[SiH2][C@H]1CC(O)=C1Cl  64.7 ± 0.8
C=N[C@H]1[C@H]2C[C@H]21.CC/C=C/C=N>>C=N[C@H]1[C@H]2C[C@@]12N/C=C\CCC  65.2 ± 0.8
N#COC1OS1.OC1C=CCN1>>N=C(O[C@H]1OS1)C1=CCN[C@@H]1O  76.9 ± 0.9